Computed barriers and reaction energies (gas phase, electronic energies; reactants and products apart; closed-shell steps only; ±0.7 kcal/mol)

C=C1CC[C:1]2(F)[CH2:2][C:3](=O)[N:4]2C1>>C=C(CC[C:1](F)=[CH2:2])C[N:4]=[C:3]=O
broken C1-N4, C2-C3
barrier 62.8 kcal/mol, energy change 17.8 kcal/mol

C=C1CC[C:1]2(F)[CH2:2][C:3](=O)[N:4]2C1>>C=C1CC[C:1](F)=[N:4]C1.O=[C:3]=[CH2:2]
broken C1-C2, C3-N4
barrier 67.7 kcal/mol, energy change 33.8 kcal/mol

C=C1CCC2(F)C[C:1](=O)[N:2]2[CH2:3]1>>C=C1CCC(F)(C[CH:1]=O)[N:2]=[CH:3]1
broken C1-N2, C3-H4; formed C1-H4
barrier 79.2 kcal/mol, energy change 12.3 kcal/mol

C=C1CCC2(F)N(C1)C(=[O:2])[CH2:1]2>>C=C1CCC2(F)N(C1)C([OH:2])=[CH:1]2
broken C1-H3; formed O2-H3
barrier 90.9 kcal/mol, energy change 36.6 kcal/mol

COC/C([CH2:1]C(C)=O)=[N:2]\C>>COC/C(=[CH:1]/C(C)=O)[NH:2]C
broken C1-H3; formed N2-H3
barrier 51.7 kcal/mol, energy change -10.2 kcal/mol

C/[N:2]=C(\O)[CH2:1][CH2:3][OH:4]>>C[NH:2]C(O)=[CH2:1].[CH2:3]=[O:4]
broken C1-C3, O4-H5; formed N2-H5
barrier 38.7 kcal/mol, energy change 31.2 kcal/mol

C/[N:2]=[C:1](\O)CC[OH:3]>>C[NH:2][C:1]1(O)CC[O:3]1
broken O3-H4; formed C1-O3, N2-H4
barrier 52.2 kcal/mol, energy change 15.2 kcal/mol

C/N=[C:2](/[CH2:1]CO)[OH:3]>>CN=[C:2]=[O:3].OC[CH3:1]
broken C1-C2, O3-H4; formed C1-H4
barrier 85.5 kcal/mol, energy change 6.6 kcal/mol

C/N=C(\O)[CH2:1][CH2:2][OH:3]>>C/N=C(\O)[CH3:1].[CH2:2]=[O:3]
broken C1-C2, O3-H4; formed C1-H4
barrier 98.7 kcal/mol, energy change 21.4 kcal/mol

ClC(C1=[CH:3]C1)=[O:2].OB1C[CH2:1]O1>>OB1C[C@@H:1]([C@@H:3]2C/C2=C(\Cl)[OH:2])O1
broken C1-H4; formed C1-C3, H4-O2
barrier 56.2 kcal/mol, energy change -24.0 kcal/mol